Calculated reaction energies (gas phase, no zero-point energy; products apart; machine-learned potential, ±0.4 kcal/mol)

C/C(S)=C/CO
1. C=CC(C)=S.O; energy change 6.2 kcal/mol  (loss of water)
2. CC(=S)CCO; energy change -4.6 kcal/mol
3. CC(=S)/C=C/O.[H][H]; energy change 23.7 kcal/mol  (loss of hydrogen)
4. C=CC(C)(O)S; energy change -1.6 kcal/mol  ([1,3] shift of a group)
5. C[C@@H](S)[C@@H]1CO1; energy change 12.5 kcal/mol
6. C.OCC=C=S; energy change 22.7 kcal/mol  (loss of methane)
7. C=CC(=C)S.O; energy change 11.1 kcal/mol  (loss of water)